Calculated reactions (gas phase, electronic energies; relative to the pair in contact; products in contact; closed-shell steps only; ±0.7 kcal/mol)

O=[S:1](=O)(Cc1ccc(C(F)(F)F)cc1)[NH2:3].[Cl-:2] → O=[S:1]([O-])Cc1ccc(C(F)(F)F)cc1.[Cl:2][NH2:3] (substitution at nitrogen): broken S1–N3; formed Cl2–N3; barrier 69.2 kcal/mol   ΔE 59.5 kcal/mol

---

C[Si](C)(Cl)C[CH2:1][Cl:2].[OH3+:3] → C[Si](C)(Cl)C[CH2+:1].[ClH:2].[OH2:3] (loss of hydrogen chloride): broken C1–Cl2, O3–H4; formed Cl2–H4; barrier 7.0 kcal/mol   ΔE 5.5 kcal/mol

---

C[Si](C)(Cl)[CH2:1]OC(F)(F)F.N#C[CH2-:2] → C[Si](C)(Cl)[CH-:1]OC(F)(F)F.N#C[CH3:2] (hydrogen transfer between molecules): broken C1–H3; formed H3–C2; barrier 11.5 kcal/mol   ΔE 0.4 kcal/mol

---

C[C:3]#[O+:4].C[Si:1](C)(CCF)[Cl:2] → C[Si:1](C)(CCF)/[O+:4]=[C:3](/C)[Cl:2] (two become one): broken Si1–Cl2; formed Si1–O4, Cl2–C3; barrier 22.8 kcal/mol   ΔE -3.9 kcal/mol

---

C[Si](C)(Cl)CC[CH2:1][OH:2].[Br-:3] → C[Si](C)(Cl)CC[CH2:1][Br:3].[OH-:2] (substitution at carbon): broken C1–O2; formed C1–Br3; barrier 64.1 kcal/mol   ΔE 59.1 kcal/mol

---

CC(=O)[CH2:1]C[Si](C)(C)Cl.[F-:2] → C/C([O-])=[CH:1]\C[Si](C)(C)Cl.[FH:2] (hydrogen transfer between molecules): broken C1–H3; formed H3–F2; barrier 3.6 kcal/mol   ΔE 1.9 kcal/mol

C[Si](C)(Cl)CCC(=O)[CH3:1].[F-:2] → C[Si](C)(Cl)CCC([O-])=[CH2:1].[FH:2] (hydrogen transfer between molecules): broken C1–H3; formed H3–F2; barrier 5.7 kcal/mol   ΔE 0.1 kcal/mol